Isomers by computed energy, kcal/mol (electronic energies, gas phase; best shapes found; ±0.7 kcal/mol)

| isomer | energy |
|---|---|
| C[C@@H]1C[C@H]2NC(=O)C2=CO1 | 0.0 |
| C=CCC(/C=C\O)N=C=O | 0.7 |
| C=CC/C=N/C(=O)/C=C\O | 0.9 |
| C=CC[C@H]1NC(=O)[C@H]1C=O | 2.5 |